Reactions found by calculation (gas phase, no zero-point energy; reactants and products apart; closed-shell steps only; from a machine-learned potential)

CB(N)N(C)[SiH2:3][O:2][CH3:1] → CB(N)N(C)[SiH3:3].[CH2:1]=[O:2] (loss of formaldehyde): broken C1–H4, O2–Si3; formed Si3–H4; ΔE = 52.2 ± 0.6 kcal/mol, Ea = 76.6 ± 0.6 kcal/mol

CB(N)N(C)[SiH2:3][O:2][CH3:1] → CB(N)N(C)[SiH:3]=[O:2].[CH4:1] (loss of methane): broken C1–O2, Si3–H4; formed C1–H4; ΔE = 7.8 ± 0.6 kcal/mol, Ea = 83.3 ± 0.6 kcal/mol

CO[SiH2:1][N:2](B(C)N)[CH3:3] → CO/[SiH:1]=[N:2]\B(C)N.[CH4:3] (loss of methane): broken Si1–H4, N2–C3; formed C3–H4; ΔE = 28.9 ± 0.6 kcal/mol, Ea = 98.1 ± 0.7 kcal/mol

CB(N)N(C)[SiH2:3][O:2][CH3:1] → CB(N)N(C)[SiH:3]([CH3:1])[OH:2] (rearrangement): broken C1–O2, Si3–H4; formed C1–Si3, O2–H4; ΔE = -24.9 ± 0.6 kcal/mol, Ea = 104.1 ± 2.1 kcal/mol

---

C1NC[NH:3]S1.N/[CH:2]=C(\Cl)N=[NH:1] → N[CH:2](/C(Cl)=N\[NH2:1])[N:3]1CNCS1 (addition): broken N3–H4; formed N1–H4, C2–N3; ΔE = -18.4 ± 0.8 kcal/mol, Ea = 20.2 ± 0.8 kcal/mol

---

NC(F)(F)OC1=[P:3]2(F)[C:1]1(N)[NH:2]2 → NC(F)(F)O/C([C:1](N)=[NH:2])=[P:3]\F (rearrangement): broken C1–P3, N2–P3; ΔE = 5.9 ± 0.8 kcal/mol, Ea = 18.8 ± 0.8 kcal/mol

NC(F)(F)OC1=[P:2]2([F:3])C1(N)[NH:1]2 → NC(F)(F)OC1=[P:2]2=[N:1]C12N.[FH:3] (loss of hydrogen fluoride): broken N1–H4, P2–F3; formed F3–H4; ΔE = 53.7 ± 0.8 kcal/mol, Ea = 54.5 ± 0.8 kcal/mol

N[C:1]12N[P:2]1(F)=C2[O:3][C:4](F)(F)[NH2:5] → F[C:4](F)=[NH:5].N[CH:1]1N[P:2](F)C1=[O:3] (fragmentation): broken C1–P2, O3–C4, N5–H6; formed C1–H6; ΔE = 16.3 ± 0.8 kcal/mol, Ea = 60.3 ± 0.8 kcal/mol

NC(F)(F)OC1=[P:4]2(F)[C:2]1([NH2:1])[NH:3]2 → NC(F)(F)OC1=[C:2]([NH-:1])[NH2+:3][P:4]1F (rearrangement): broken N1–H5, C2–P4; formed N3–H5; ΔE = 23.0 ± 0.8 kcal/mol, Ea = 61.5 ± 0.8 kcal/mol

NC12NP1(F)=C2[O:1][C:2](F)(F)[NH2:3] → F[C:2](F)=[NH:3].NC12NP1(F)=C2[OH:1] (fragmentation): broken O1–C2, N3–H4; formed O1–H4; ΔE = 24.6 ± 0.8 kcal/mol, Ea = 62.0 ± 0.8 kcal/mol

---

CCC(Br)[C:3]#[CH:2].F[C@@H]1C[C@@]1(Cl)[OH:1] → CC[C@H](Br)[C:3]([O:1][C@]1(Cl)C[C@H]1F)=[CH2:2] (addition): broken O1–H4; formed O1–C3, H4–C2; ΔE = -32.5 ± 0.8 kcal/mol, Ea = 50.0 ± 0.8 kcal/mol

CCC(Br)[C:3]#[CH:2].F[C@@H]1C[C@@]1(Cl)[OH:1] → CC[C@H](Br)/[CH:3]=[CH:2]/[O:1][C@]1(Cl)C[C@H]1F (addition): broken O1–H4; formed O1–C2, H4–C3; ΔE = -32.9 ± 0.8 kcal/mol, Ea = 53.6 ± 0.8 kcal/mol

CCC([C:3]#[CH:2])[Br:4].O[C@]1(Cl)C[C@H:1]1F → CC[C@H]1[C-:3]([CH2:2][C@@:1]2(F)C[C@]2(O)Cl)[Br+:4]1 (two become one): broken C1–H5; formed C1–C2, H5–C2, C3–Br4; ΔE = 24.1 ± 0.8 kcal/mol, Ea = 76.1 ± 2.2 kcal/mol

---

CC/C([O:3][CH2:2][CH2:1]C)=[N:4]\S → CCC(=[O:3])[NH:4]S.C[CH:1]=[CH2:2] (loss of propene): broken C1–H5, C2–O3; formed N4–H5; ΔE = 7.4 ± 0.6 kcal/mol, Ea = 49.5 ± 0.6 kcal/mol

CC/[C:2](OCC[CH3:1])=[N:3]\S → CC[C:2]1([NH:3]S)OCC[CH2:1]1 (rearrangement): broken C1–H4; formed C1–C2, N3–H4; ΔE = -3.9 ± 0.6 kcal/mol, Ea = 88.1 ± 0.6 kcal/mol

---

Cl/[CH:4]=C\[O:3][CH2:2]C=[CH2:1] → Cl[CH:4](C=[O:3])[CH2:1]C=[CH2:2] ([3,3] sigmatropic shift): broken C2–O3; formed C1–C4; ΔE = -19.5 ± 0.5 kcal/mol, Ea = 30.4 ± 0.5 kcal/mol

Cl/C=[CH:1]\[O:2][CH2:3]C=[CH2:4] → C(=[CH2:3])[CH3:4].ClC=[C:1]=[O:2] (loss of propene): broken C1–H5, O2–C3; formed C4–H5; ΔE = 10.8 ± 0.5 kcal/mol, Ea = 49.7 ± 0.5 kcal/mol

C=C[CH2:2]O/C=[CH:1]\Cl → C=C[CH-:2]/[O+]=C\[CH2:1]Cl ([1,4] hydrogen shift): broken C2–H3; formed C1–H3; ΔE = 33.0 ± 2.1 kcal/mol, Ea = 57.8 ± 0.5 kcal/mol

C=[CH:4][CH2:3][O:2]/C=[CH:1]\Cl → C=[C:4]=[CH2:3].Cl[CH2:1]C=[O:2] (fragmentation): broken O2–C3, C4–H5; formed C1–H5; ΔE = 17.3 ± 0.5 kcal/mol, Ea = 59.3 ± 0.5 kcal/mol

C=C[CH2:3][O:2]/[CH:1]=C\Cl → C=C[CH:3]=[O:2].ClC=[CH2:1] (fragmentation): broken C1–O2, C3–H4; formed C1–H4; ΔE = 2.9 ± 0.5 kcal/mol, Ea = 71.2 ± 0.5 kcal/mol